Isomers, calculated energies in kcal/mol (gas phase, electronic energies; best shapes found; ±0.6 kcal/mol)

| isomer | energy |
|---|---|
| CNCPC(Cl)C(C)C | 0.0 |
| C=[PH](NC)C(Cl)C(C)C | 13.2 |
| C[NH2+][CH-]PC(Cl)C(C)C | 44.8 |